Ring closure (ring of 4), calculated barrier and reaction energy (gas phase, no zero-point energy; machine-learned potential, ±0.6 kcal/mol)

(barrier, reaction energy; kcal/mol)
C/C=C(N)\C=C/OC | CO[C@H]1C=C(N)[C@@H]1C | 54 | 6
C=C(C#N)/C=C/O | N#CC1=CC(O)C1 | 39 | 13
C=C(C)C=C=CC(F)F | CC1=C/C(=C/C(F)F)C1 | 37 | -5
FC1=C(C(=S)S)[SiH2]CC1 | FC12CC[SiH2]C1=C(S)S2 | 38 | 16
C=C=CC=O | C=C1C=CO1 | 43 | 16
C/C(CCl)=C(/Cl)C=C=O | CC1(CCl)C(=O)C=C1Cl | 31 | 0